Computed reactions, easiest found (electronic energies, gas phase; reactants and products apart; closed-shell steps only; machine-learned potential)

Start: C=C=C1COC1O
* CC#CCOC=O, activation energy 41.3 ± 0.3 kcal/mol, energy change -25.9 ± 0.3 kcal/mol
* C=C=C(C=O)CO, activation energy 42.1 ± 0.3 kcal/mol, energy change -19.1 ± 0.3 kcal/mol
* C=C=C=CO.C=O, activation energy 48.1 ± 0.3 kcal/mol, energy change 21.6 ± 0.3 kcal/mol
* C=C=C=C.O=CO, activation energy 56.9 ± 0.4 kcal/mol, energy change -2.5 ± 0.3 kcal/mol
* C=C(O)C1=COC1, activation energy 66.6 ± 0.3 kcal/mol, energy change -9.3 ± 0.3 kcal/mol

---

Start: C/C=C\CC1=CC1C
* C=C[C@H]1C[C@@]12C[C@H]2C, activation energy 41.5 ± 0.3 kcal/mol, energy change -11.9 ± 0.3 kcal/mol
* C=C[C@H]1C[C@]12C[C@H]2C, activation energy 50.3 ± 0.5 kcal/mol, energy change -10.2 ± 0.3 kcal/mol
* CC[C@H]1C[C@]12C=C2C, activation energy 53.8 ± 0.4 kcal/mol, energy change 12.4 ± 0.3 kcal/mol
* CC[C@H]1C[C@@]12C=C2C, activation energy 62.3 ± 0.4 kcal/mol, energy change 12.4 ± 0.3 kcal/mol
* C.C/C=C\C=C1C=C1, activation energy 88.2 ± 0.3 kcal/mol, energy change 21.3 ± 0.3 kcal/mol

---

Start: NSCSC=O.O=C1CSOO1
* O=CSCSNC1(O)CSOO1, activation energy 36.5 ± 0.9 kcal/mol, energy change -7.8 ± 0.8 kcal/mol

---

Start: C=C=C(O)OPS
* C=CC(=O)O.P=S, activation energy 15.8 ± 0.5 kcal/mol, energy change -15.5 ± 0.5 kcal/mol
* C=CC(=O)OPS, activation energy 35.8 ± 0.5 kcal/mol, energy change -42.8 ± 0.5 kcal/mol
* C=C=C(O)O.P=S, activation energy 41.0 ± 0.5 kcal/mol, energy change 29.4 ± 0.5 kcal/mol

---

Start: C=C1CC1C(=O)N=C=O
* O=C=NC(=O)CC1=CC1, activation energy 46.0 ± 0.7 kcal/mol, energy change 16.7 ± 0.6 kcal/mol
* C#CC/C=C(/O)N=C=O, activation energy 59.6 ± 0.6 kcal/mol, energy change 14.1 ± 0.6 kcal/mol
* O=C1CC2=CC2C(=O)N1, activation energy 75.9 ± 0.7 kcal/mol, energy change 3.0 ± 0.6 kcal/mol

---

Start: CCOC(C)(F)CC=N
* C=C(CC=N)OCC.F, activation energy 51.0 ± 0.6 kcal/mol, energy change 20.3 ± 0.6 kcal/mol
* CCO/C(C)=C/C=N.F, activation energy 52.1 ± 0.6 kcal/mol, energy change 14.1 ± 0.6 kcal/mol
* C=C.CC(O)(F)CC=N, activation energy 68.7 ± 0.6 kcal/mol, energy change 17.2 ± 0.6 kcal/mol
* C=C(F)OCC.C=CN, activation energy 73.1 ± 0.6 kcal/mol, energy change 31.1 ± 0.6 kcal/mol
* CC(=O)CC=N.CCF, activation energy 77.0 ± 0.6 kcal/mol, energy change 11.7 ± 0.6 kcal/mol
* C=C(F)CC=N.CCO, activation energy 77.1 ± 0.6 kcal/mol, energy change 27.9 ± 0.6 kcal/mol
* C[C@H]1O[C@](C)(F)C[C@H]1N, activation energy 83.3 ± 0.7 kcal/mol, energy change -16.9 ± 0.6 kcal/mol
* C#N.CCOC(C)(C)F, activation energy 101.2 ± 0.7 kcal/mol, energy change 7.7 ± 0.6 kcal/mol

---

Start: CC[C@H]1O[C@H](Cl)[C@H]1C
* C/C=C\CC.O=CCl, activation energy 53.3 ± 0.6 kcal/mol, energy change 6.8 ± 0.6 kcal/mol
* C/C=C/Cl.CCC=O, activation energy 67.0 ± 0.6 kcal/mol, energy change 10.2 ± 0.6 kcal/mol
* CC[C@H]1O[C@@H](C)[C@@H]1Cl, activation energy 79.5 ± 0.6 kcal/mol, energy change 0.2 ± 0.6 kcal/mol

---

Start: CC(C)C[C@H](C)C[C@@H](C)S
* C/C=C/C(C)CC(C)C.S, activation energy 66.8 ± 0.7 kcal/mol, energy change 17.4 ± 0.7 kcal/mol
* C=CCC(C)CC(C)C.S, activation energy 68.9 ± 0.7 kcal/mol, energy change 22.2 ± 0.7 kcal/mol
* CC(C)CC(C)C.CC=S, activation energy 76.9 ± 0.7 kcal/mol, energy change 19.8 ± 0.7 kcal/mol
* C=CCC(C)S.CC(C)C, activation energy 91.5 ± 2.1 kcal/mol, energy change 20.9 ± 0.7 kcal/mol